Loss of methanol, calculated (electronic energies, gas phase; products apart, ions in contact; closed-shell steps only; machine-learned potential)

reaction energy, barrier in kJ/mol
- C#CC(=C)C(N)(F)OC → C#CC(=C)C(=N)F.CO: 70 ± 3, 252 ± 3
- COC(F)(C=S)C(C)(C)CS → CC(C)(CS)C(F)=C=S.CO: 124 ± 3, 321 ± 3
- CCC1=C(C(C)OC)C1 → C/C=C1\C\C1=C/C.CO: 52 ± 2, 266 ± 2
- C=C(CC)C(C)OCO → C=C(CC)C(C)=O.CO: 29 ± 2, 334 ± 2
- CON(C(C)=N)C(N)Cl → CC(=N)/N=C(\N)Cl.CO: -126 ± 3, 281 ± 3
- C/C=C(\C)C(CC)NOC → C/C=C(\C)C(=N)CC.CO: -102 ± 3, 250 ± 3
- CON(S)C(ON)ON=C=O → CO.NOC(N=S)ON=C=O: 3 ± 9, 161 ± 3
- CCC(C)(CC)C(O)CO → CCC(C)(C=O)CC.CO: 62 ± 2, 418 ± 2
- COC1COC(=O)C(=O)C1 → CO.O=C1C=CCOC1=O: 60 ± 2, 262 ± 2
- COC/C=C/C([O-])F → C=C=CC([O-])F.CO: 46 ± 2, 365 ± 2